Ring opening, calculated (gas phase, electronic energies; closed-shell steps only; from a machine-learned potential)

reaction energy in kcal/mol
- CNOC1(N)NN1C → CNO/C(N)=[N+](\C)[NH-]: +9 ± 1
- N=CC1CO1 → C=[O+][CH-]C=N: +33 ± 1
- SCCCC1=CNO1 → N=CC(=O)CCCS: -60 ± 1
- CC1=C(C(=S)CBr)NO1 → CC(=O)C(=N)C(=S)CBr: -51 ± 1
- C=C(C)C(=C)C1(NC)CC=N1 → C=C/N=C(/NC)C(=C)C(=C)C: -18 ± 1
- BrC1=COCC=C1 → C=C/C=C(/Br)C=O: +1 ± 1
- C=C(C)C(=C)C1(NC)CC=N1 → C=C/N=C(\NC)C(=C)C(=C)C: -11 ± 1
- CCC1OC=CN1C → CC/C=[O+]\[CH-]/C=N/C: +48 ± 1
- CCC1OP1CO → CC/C=[P+](\[O-])CO: -8 ± 1
- CP1ONC1O → C/[P+](=C/O)O[NH-]: +44 ± 2
- CC[C@@]1(C)NC[C@H]1C=N → CC/C(C)=[NH+]/C/C=C\[NH-]: +35 ± 1
- C/C=C1\C(=N)C1(N)N → CC=C=C([NH-])C(N)=[NH2+]: -5 ± 1